Calculated reactions, lowest barriers found (electronic energies, gas phase; reactants and products apart; machine-learned potential)

Reactant: C=CC(O)C#CO
Product: C[C@H]1C(=C=O)[C@@H]1O
Barrier: 1.61 ± 0.01 eV
Reaction energy: -0.82 ± 0.01 eV

Reactant: C=CC(O)C#CO
Product: C=CC=C=C=O.O
Barrier: 2.03 ± 0.01 eV
Reaction energy: -0.41 ± 0.01 eV

Reactant: C=CC(O)C#CO
Product: C=CC(O)C=C=O
Barrier: 2.70 ± 0.01 eV
Reaction energy: -1.35 ± 0.01 eV

Reactant: C=CC(O)C#CO
Product: OC1=CC(O)C=C1
Barrier: 2.95 ± 0.01 eV
Reaction energy: -1.90 ± 0.01 eV

Reactant: C=CC(O)C#CO
Product: C[C@H]1O[C@@H]1C#CO
Barrier: 3.05 ± 0.01 eV
Reaction energy: +0.28 ± 0.01 eV


Reactant: NCC(O)(F)S.O=c1[nH]c(Br)no1
Product: O[C@]1(NC[C@@](O)(F)S)NC(Br)=NO1
Barrier: 1.84 ± 0.04 eV
Reaction energy: +0.28 ± 0.04 eV


Reactant: FCS.[SiH4]
Product: FCS[SiH3].[H][H]
Barrier: 2.14 ± 0.01 eV
Reaction energy: -0.35 ± 0.01 eV

Reactant: FCS.[SiH4]
Product: CS.F[SiH3]
Barrier: 2.51 ± 0.01 eV
Reaction energy: -2.22 ± 0.01 eV

Reactant: FCS.[SiH4]
Product: FC[SiH3].S
Barrier: 3.46 ± 0.01 eV
Reaction energy: -0.21 ± 0.01 eV

Reactant: FCS.[SiH4]
Product: F.[SiH3]CS
Barrier: 3.46 ± 0.09 eV
Reaction energy: -0.84 ± 0.01 eV

Reactant: FCS.[SiH4]
Product: FC([SiH3])S.[H][H]
Barrier: 3.50 ± 0.01 eV
Reaction energy: +0.36 ± 0.01 eV


Reactant: CCC(C)/C(O)=C(/N)O
Product: CCC(C)/C(O)=C(/[NH3+])[O-]
Barrier: 1.82 ± 0.03 eV
Reaction energy: +0.96 ± 0.03 eV

Reactant: CCC(C)/C(O)=C(/N)O
Product: CC[C@H](C)[C@@H](O)C(N)=O
Barrier: 2.06 ± 0.03 eV
Reaction energy: -1.07 ± 0.03 eV

Reactant: CCC(C)/C(O)=C(/N)O
Product: C.CC/C=C(\O)C(N)=O
Barrier: 2.58 ± 0.03 eV
Reaction energy: -0.47 ± 0.03 eV

Reactant: CCC(C)/C(O)=C(/N)O
Product: CC[C@H](C)[C@@H](O)C(=N)O
Barrier: 2.73 ± 0.03 eV
Reaction energy: -0.49 ± 0.03 eV

Reactant: CCC(C)/C(O)=C(/N)O
Product: C.CC/C=C(/O)C(N)=O
Barrier: 2.74 ± 0.03 eV
Reaction energy: -0.30 ± 0.03 eV

Reactant: CCC(C)/C(O)=C(/N)O
Product: CCC(C)C(O)=C=N.O
Barrier: 2.87 ± 0.03 eV
Reaction energy: +1.25 ± 0.03 eV

Reactant: CCC(C)/C(O)=C(/N)O
Product: C/C=C(/O)C(N)=O.CC
Barrier: 2.87 ± 0.03 eV
Reaction energy: -0.16 ± 0.03 eV

Reactant: CCC(C)/C(O)=C(/N)O
Product: CCC(C)=C=C(N)O.O
Barrier: 3.69 ± 0.03 eV
Reaction energy: +1.15 ± 0.03 eV